Calculated start, saddle point and product (gas phase, electronic energies; ±4 kJ/mol)

C[BH2-]O/C(COC(F)(F)F)=[S+]\C → CBOC(C)(OC(F)(F)F)SC

22
reactant, positions in Å
C 0.70 1.25 -0.61
C 0.86 -0.26 -0.62
O 0.55 -0.98 0.32
S 1.50 -0.90 -2.08
C 1.52 -2.65 -1.65
O -0.70 1.49 -0.60
C -1.04 2.79 -0.56
F -0.56 3.41 0.52
F -2.35 2.86 -0.54
F -0.59 3.46 -1.62
H 1.17 1.64 0.29
H 1.15 1.68 -1.51
H 2.12 -2.80 -0.76
H 1.97 -3.16 -2.50
H 0.51 -3.00 -1.49
C -1.58 -0.84 1.80
B -0.02 -0.51 1.86
H -2.02 -0.62 2.78
H -2.12 -0.23 1.07
H -1.79 -1.89 1.59
H 0.28 0.65 1.94
H 0.65 -1.24 2.54

22
transition state, 261 kJ/mol above the reactant
C 0.84 1.03 0.10
C 0.95 -0.37 -0.38
O 0.67 -1.30 0.41
S 1.46 -0.63 -1.98
C 1.48 -2.43 -2.01
O -0.99 1.74 0.12
C -1.10 2.89 -0.45
F -0.40 3.88 0.17
F -2.36 3.32 -0.53
F -0.62 2.91 -1.74
H 1.63 1.22 0.83
H 0.92 1.73 -0.72
H 2.19 -2.81 -1.30
H 1.76 -2.71 -3.02
H 0.48 -2.80 -1.79
C -1.56 -1.06 1.71
B -0.03 -0.71 1.68
H -2.05 -0.50 2.51
H -2.07 -0.81 0.78
H -1.71 -2.12 1.92
H 0.05 0.57 1.27
H 0.69 -0.86 2.62

22
product, -174 kJ/mol relative to the reactant
C 1.47 1.38 0.30
C 0.59 0.31 -0.32
O 0.32 -0.72 0.59
S 1.45 -0.40 -1.74
C 0.27 -1.70 -2.17
O -0.73 0.77 -0.69
C -0.93 2.01 -1.18
F -0.83 2.95 -0.25
F -2.16 2.05 -1.66
F -0.09 2.34 -2.16
H 2.39 0.89 0.63
H 1.72 2.15 -0.43
H 0.19 -2.41 -1.35
H 0.68 -2.19 -3.05
H -0.70 -1.27 -2.40
C -0.70 -1.75 2.64
B -0.43 -0.52 1.71
H -0.52 -1.50 3.68
H -1.75 -2.02 2.57
H -0.10 -2.62 2.37
H 0.97 1.83 1.15
H -0.87 0.57 1.95

Changing bonds at start, saddle and product (Å; atoms numbered as listed): C1-O6 1.42, 1.96, 2.49; B17-H21 1.21, 1.34, 2.79; C1-H21 2.65, 1.48, 1.09; C2-O6 2.34, 2.91, 1.45